Calculated barriers (gas phase, no zero-point energy; relative to separate molecules; machine-learned potential)

Reactions of CS(=O)(=O)OCCB(O)O.N

| product | barrier (kJ/mol) |
|---|---|
| CS(=O)(=O)O.NCCB(O)O | 207 ± 3 |
| CS(N)(=O)(O)OCCB(O)O | 247 ± 3 |
| C.NS(=O)(=O)OCCB(O)O | 424 ± 3 |

Reactions of CC(OS(C)(=O)=O)c1ccco1.O=[O+][O-]

| product | barrier (kJ/mol) |
|---|---|
| C[C@H](OS(C)(=O)=O)C1=C[C@H]2OOO[C@H]2O1 | 14 ± 4 |
| C[C@H](OS(C)(=O)=O)[C@]12OC=C[C@H]1OOO2 | 22 ± 4 |
| CC(OS(=O)(=O)COOO)c1ccco1 | 159 ± 9 |

Reactions of O[C@H]1OC=C[C@]12CCCC=N2

| product | barrier (kJ/mol) |
|---|---|
| O=CO/C=C\[C-]1CCCC=[NH+]1 | 172 ± 3 |
| O=CCC1(C=O)CCCC=N1 | 190 ± 3 |
| O=CC1(/C=C\O)CCCC=N1 | 218 ± 3 |
| O=CO/C=C\C1CCCC=N1 | 306 ± 9 |
| O[C@]12OC[C@H]1[C@]21CCCC=N1 | 404 ± 3 |

Reactions of CC(N)=C=CN=O

| product | barrier (kJ/mol) |
|---|---|
| Cc1cnoc1N | 124 ± 2 |
| CC(=N)C1=CN1O | 174 ± 2 |
| NC1=C(/C=N\O)C1 | 190 ± 2 |
| CC(N)=C=C=NO | 251 ± 2 |
| CO/N=C\C#CN | 283 ± 2 |

Reactions of O=C(F)O[C@]1(P)[C@@H]2SN21

| product | barrier (kJ/mol) |
|---|---|
| O=C(F)O/C(P)=N/C=S | 106 ± 9 |
| O=C(F)OC1SN=C1P | 129 ± 3 |
| O=C(F)OC(=P)NC=S | 146 ± 3 |
| O=C(F)O/C(P)=N\C=S | 232 ± 9 |

Reactions of C=CC(N)CC.CO/C(F)=C\F

| product | barrier (kJ/mol) |
|---|---|
| CC/C(N)=C\C[C@H](F)[C@H](F)OC | 161 ± 4 |